Easiest reactions found, calculated (gas phase, electronic energies; products apart; closed-shell steps only; machine-learned potential)

reaction, reaction energy, barrier (kJ/mol)
OPC1=[BH-]C(O)=[NH+]C1 >> C=C(BC(=N)O)PO  41 ± 2  146 ± 2
OPC1=[BH-]C(O)=[NH+]C1 >> NC/C(=[BH-]\C#[O+])PO  46 ± 2  220 ± 2
OPC1=[BH-]C(O)=[NH+]C1 >> O=C1[BH-]=C(PO)C[NH2+]1  45 ± 3  221 ± 2
OPC1=[BH-]C(O)=[NH+]C1 >> O=C1[BH2-]C(=[PH]=[OH+])CN1  158 ± 2  249 ± 3
OPC1=[BH-]C(O)=[NH+]C1 >> OPC1BC(O)=NC1  -6 ± 2  273 ± 3
OPC1=[BH-]C(O)=[NH+]C1 >> O=C1BC(PO)CN1  -35 ± 2  279 ± 2
C=C1C(=O)SC=C(C)C1Br >> C=C1C=[S+]C([O-])=C(C)C1Br  175 ± 9  270 ± 3
C=C1C(=O)SC=C(C)C1Br >> C=C(C=O)/C(Br)=C(/C)C=S  109 ± 3  303 ± 4
C=C1C(=O)SC=C(C)C1Br >> C=C1SC=C(C)C1Br.[C-]#[O+]  35 ± 3  318 ± 9
C=C1C(=O)SC=C(C)C1Br >> C/C(C=S)=C\Br.C=C=C=O  283 ± 3  334 ± 3
C=C1C(=O)SC=C(C)C1Br >> C=C1C(Br)=C(C)[C@@H]2S[C@]12O  58 ± 3  336 ± 3
CO[C@@H]1CN[C@@H](F)C1 >> COC1CC=NC1.F  49 ± 2  162 ± 2
CO[C@@H]1CN[C@@H](F)C1 >> COC(C)C/N=C\F  49 ± 2  448 ± 3